Loss of methane, calculated (gas phase, electronic energies; products apart; closed-shell steps only)

barrier, reaction energy in kJ/mol
CCC1=C(S)CCC1(C)C | C.CCC1=C(C)CC=C1S | 326 ± 3 | 70 ± 3
COC(C)(OC)C(C)C[SiH3] | C.CO[C@@]1(C)O[SiH2]C[C@H]1C | 311 ± 3 | -177 ± 3
CCN[C@@H](C[C@@H](N)Cl)C(C)=N | C.CCN[C@H]1C[C@H](Cl)NC1=N | 395 ± 3 | 0 ± 3
CO[C@@](C)(O)C1=CO[C@@H](C)C1 | C.COC(=O)C1=COC(C)C1 | 349 ± 2 | -35 ± 2
CC1=NCC=CC1(C)C | C.Cc1cccnc1C | 257 ± 3 | -58 ± 3
C[C@@H](N)[C@@H](C)C[SiH3] | C.CC(C=N)C[SiH3] | 365 ± 9 | 67 ± 2